Isomers by computed energy, eV (electronic energies, gas phase; best shapes found; ±0.02 eV)

isomer,energy
C[C@@H]1CC=NN[C@H]1N,0.00
C[C@@H]1C[C@@H]2NN[C@H]1N2,0.31
CC(C=N)C/C=N\N,0.71
CC(C=N)CCN=N,0.97
C[C@@H]1C[C@H]2NN[C@@]12N,1.60
C[C@@H]1C[C]NN[C@H]1N,1.76
C[C@@H]1CC=N[N-][C@H]1[NH3+],2.27

---

isomer,energy
C=C(C)C(=O)C=C=CC,0.00
C=C(C)C(=O)C#CCC,0.03
C=C(C)C(O)=C=C=CC,0.68
C=CC#CC(O)C(=C)C,0.82
CC1=C(O)C#CC(C)C1,1.45

---

isomer,energy
CN/C(C)=C/N[SiH3],0.00
C/N=C(\C)C(N)[SiH3],0.46
CN/C(C)=C(/N)[SiH3],0.60

---

isomer,energy
CCCC1(C)CCNS1,0.00
C=C(CCC)SNCC,0.54
CCNSC1(C)CCC1,0.68

---

isomer,energy
C/C(=C/CC=S)C(=O)F,0.00
C=C/C(C)=C(/F)SC=O,0.61
C=C/C(C)=C(/F)OC=S,1.00
CC1=CCC1(F)OC=S,1.12
CC1=C(F)C1CSC=O,2.13

---

isomer,energy
C=CC(=C)C(C)/N=C/C,0.00
C=C=C1C[C@@H](C)N[C@@H]1C,0.11
C=C=CCC(C)/N=C/C,0.57